Calculated reactions (electronic energies, gas phase; from a machine-learned potential, ±3 kJ/mol)

reaction, barrier (kJ/mol)
CSCC(C)OC(=O)CCCl >> C=CCSC.O=C(O)CCCl  218
CSCC(C)OC(=O)CCCl >> C=CC(=O)OC(C)CSC.Cl  260
CSCC(C)OC(=O)CCCl >> C/C=C/SC.O=C(O)CCCl  285
C=CCC(C)OC(=O)CC#CC >> C=C/C=C\C.CC#CCC(=O)O  215
C=CCC(C)OC(=O)CC#CC >> C=CC[C@H](C)O[C@H]1C=C=C(C)O1  360
C=CCC(C)OC(=O)CC#CC >> C=CC.C=COC(=O)CC#CC  480
CC(C)OC(=O)CS(C)=O >> CC(C)O/C([O-])=C/[S+](C)O  185
CC(C)OC(=O)CS(C)=O >> [CH2-][S+](O)CC(=O)OC(C)C  218
CC(C)OC(=O)CS(C)=O >> C=C(O)OC(C)C.C=S=O  222
CC(C)OC(=O)CS(C)=O >> [CH2-][S+](C)OC(=O)OC(C)C  232
CC(C)OC(=O)CS(C)=O >> C=CC.CS(=O)CC(=O)O  266
CC(C)OC(=O)CS(C)=O >> [CH2-][S+]1CC(O)(OC(C)C)O1  269
CC(C)OC(=O)CS(C)=O >> CC(C)O/C(O)=C/S(C)=O  287